Partners for ClC1CS1: lowest computed barriers found (electronic energies, gas phase; relative to separate molecules; products apart, ions in contact; machine-learned potential, ±1.8 kJ/mol)

| partner | products | barrier (kJ/mol) | reaction energy (kJ/mol) |
|---|---|---|---|
| hydrogen fluoride | FC(Cl)CS | 200 | -60 |
| methanethiol | C[SH+]CC=S.[Cl-] | 124 | 74 |
| methylenetrimethylphosphorane | CP(C)(C)(C)C1(Cl)CS1 | 66 | -27 |
| 1-methoxybutadiene | C/C=C\[C@H](OC)[C@H]1S[C@@H]1Cl | 205 | -82 |
| hydrogen bromide | SCC(Cl)Br | 143 | -76 |
| formonitrile oxide | [O-]/N=C\[S+]1CC1Cl | 93 | 67 |
| hydrazine | NNCC(S)Cl | 165 | -82 |
| hydroxyborane | OBC1(Cl)CS1.[H][H] | 170 | -18 |